Cycloaddition, calculated reaction energy and barrier (gas phase, electronic energies; relative to separate molecules; ±0.04 eV)

(reaction energy, barrier; eV)
N=C=NC=O.NC1=CCCB1>>N=C1N=CO[BH-]2CCC1C2=[NH2+]  -1.54  0.10
C=C1N=CN=N1.FC1C=CON1>>F[C@H]1NO[C@H]2[C@@H]1Cc1nncn12  -2.37  0.37
C=C1N=CN=N1.FC1C=CON1>>F[C@H]1NO[C@@H]2[C@H]1Cc1nncn12  -2.22  1.03
N=C=NC=O.NC1=CCCB1>>N=C1N=COC2CC[BH-]1C2=[NH2+]  -0.02  1.06